Calculated reaction energies (gas phase, electronic energies; relative to separate molecules; machine-learned potential, ±0.7 kcal/mol)

**CCC1C=C1O.OC1=CS1**
* CC[C@@H]1C[C@@]1(O)[C@@H]1SC1=O, ΔE = -94 kcal/mol  (addition)
* CCC1=C[C@@]1(O)[C@@H]1S[C@H]1O, ΔE = -68 kcal/mol  (addition)